[R]CSSCCC#N: computed barriers for 6 substituents R (electronic energies, gas phase; products apart; closed-shell steps only; lowest routes found; ±0.7 kcal/mol)

R = dihydroxyboryl: N#CCCSSCB(O)O → N#CCCS.OB(O)C=S

R,barrier relative to R = H / kcal/mol,reaction energy / kcal/mol
methoxycarbonyl,-9,+32
dihydroxyboryl,-6,+33
vinyl,-2,+24
H,0,+33
aminomethyl,+2,+30
2-hydroxyethyl,+3,+27
(R = H: 73 kcal/mol)